Calculated reaction path (electronic energies, gas phase; machine-learned potential, ±0.6 kcal/mol)

CCC1(N)CSN1 → CCC(=N)CSN

17
reactant, positions in Å
C 0.303 0.714 -1.861
C -0.693 0.541 -0.723
C -0.099 -0.069 0.537
N 0.943 0.766 1.047
C 0.336 -1.536 0.354
S -1.266 -2.056 1.049
N -1.248 -0.339 1.491
H 0.702 -0.245 -2.188
H 1.141 1.337 -1.561
H -0.182 1.176 -2.719
H -1.124 1.505 -0.440
H -1.526 -0.091 -1.031
H 0.625 1.715 1.187
H 1.324 0.414 1.915
H 0.528 -1.858 -0.665
H 1.170 -1.808 1.001
H -0.870 -0.302 2.435

17
transition state, 43.0 kcal/mol above the reactant
C 0.302 0.727 -2.026
C -0.544 0.573 -0.757
C 0.267 -0.041 0.327
N 0.953 0.741 1.108
C 0.422 -1.496 0.434
S -1.317 -1.871 1.078
N -1.735 -0.402 1.735
H 0.678 -0.234 -2.370
H 1.153 1.387 -1.863
H -0.310 1.151 -2.819
H -0.924 1.533 -0.416
H -1.399 -0.078 -0.926
H 0.740 1.725 1.147
H 1.498 0.347 1.857
H 0.571 -1.962 -0.539
H 1.210 -1.774 1.134
H -1.501 -0.459 2.729

17
product, -10.1 kcal/mol relative to the reactant
C 0.354 0.536 -2.326
C -0.528 0.639 -1.083
C 0.242 0.301 0.166
N 0.699 1.151 1.006
C 0.445 -1.151 0.466
S -0.998 -1.755 1.399
N -0.901 -0.916 2.859
H 0.774 -0.463 -2.435
H 1.181 1.243 -2.273
H -0.223 0.754 -3.223
H -0.928 1.650 -0.992
H -1.375 -0.043 -1.169
H 0.448 2.097 0.716
H -0.865 0.085 2.710
H 0.481 -1.759 -0.438
H 1.347 -1.308 1.054
H -0.088 -1.194 3.392

Changing bonds at start, saddle and product (Å; atoms numbered as listed): C3–N7 1.52, 2.47, 3.17; N4–H14 1.01, 1.01, 2.55; N7–H14 2.71, 3.32, 1.01


COC(C)(Cl)SC(C)=O → CC(=O)Cl.COC(C)=S

18
reactant, positions in Å
C 1.574 2.335 -0.463
O 0.880 1.860 0.688
C -0.122 0.936 0.497
C -0.765 0.685 1.838
Cl -1.379 1.572 -0.645
S 0.640 -0.579 -0.225
C -0.727 -1.712 -0.416
C -0.299 -2.968 -1.130
O -1.852 -1.504 -0.045
H 0.881 2.795 -1.163
H 2.276 3.073 -0.091
H 2.116 1.529 -0.959
H -0.008 0.298 2.519
H -1.579 -0.024 1.738
H -1.141 1.633 2.214
H 0.750 -3.191 -0.953
H -0.444 -2.817 -2.199
H -0.926 -3.791 -0.801

18
transition state, 27.4 kcal/mol above the reactant
C 1.745 1.945 -0.529
O 0.928 1.775 0.646
C 0.413 0.616 0.898
C -0.501 0.621 2.067
Cl -1.639 0.608 -0.825
S 1.008 -0.805 0.186
C -0.930 -1.598 -0.192
C -0.827 -2.129 -1.584
O -1.558 -1.954 0.732
H 1.173 1.603 -1.387
H 1.939 3.009 -0.578
H 2.669 1.384 -0.426
H 0.125 0.525 2.958
H -1.178 -0.224 2.027
H -1.048 1.557 2.098
H -0.309 -3.089 -1.526
H -0.295 -1.439 -2.223
H -1.841 -2.274 -1.946

18
product, -1.5 kcal/mol relative to the reactant
C 1.705 1.984 -0.480
O 1.024 1.623 0.723
C 0.933 0.335 1.028
C 0.152 0.159 2.292
Cl -1.850 0.730 -1.048
S 1.580 -0.886 0.151
C -1.838 -1.014 -0.591
C -1.357 -1.877 -1.709
O -2.201 -1.340 0.486
H 1.186 1.562 -1.338
H 1.681 3.068 -0.505
H 2.726 1.613 -0.459
H 0.624 0.733 3.088
H 0.100 -0.889 2.562
H -0.854 0.551 2.144
H -1.282 -2.901 -1.359
H -0.391 -1.514 -2.048
H -2.061 -1.804 -2.537

Bond lengths, start to saddle to product (Å; atoms in order): C3–Cl5 1.81, 2.68, 3.49; S6–C7 1.79, 2.13, 3.50; Cl5–C7 3.36, 2.40, 1.80